Addition: 10 computed examples (gas phase, electronic energies; relative to separate molecules; closed-shell steps only)

reaction energy in kJ/mol
C=CO.O=CCC(=O)Cl>>O=CCC(O)CC(=O)Cl  -112 ± 3
C=CO.N#CCC(=O)Cl>>N#CCC(O)(Cl)CC=O  -94 ± 3
CC(C)(C)CC(=O)Cl.O=CO>>CC(C)(C)CC(O)(Cl)OC=O  4 ± 3
C=CO.CC(C)CC(=O)Cl>>CC(C)CC(O)(Cl)CC=O  -65 ± 3
C=CO.CC(=O)NCC(=O)Cl>>CC(O)(CC=O)NCC(=O)Cl  -27 ± 3
CN.O=C(Cl)C[SiH3]>>CNC(O)(Cl)C[SiH3]  -24 ± 2
CCC(=O)Cl.F>>CCC(O)(F)Cl  -12 ± 2
N#CCCC(=O)Cl.c1c[nH]cn1>>N#CC/C=C(/Cl)OC1CN=CN1  77 ± 4
C=CCCC(=O)Cl.c1ccncc1>>O=C(Cl)C/C=C/CN1C=CC=CC1  62 ± 4
C=CC(=C)OC.O=C(Cl)CC(F)(F)F>>C=CC(CO/C(Cl)=C\C(F)(F)F)OC  56 ± 4